Substituent effects on [R]c1ccco1 with hydrogen fluoride (addition), calculated (gas phase, no zero-point energy; relative to separate molecules; lowest routes found; ±0.6 kcal/mol)

R = amino: F.Nc1ccco1 → N[C@H]1OC=C[C@@H]1F

barrier, kcal/mol
F.O=C(O)c1ccco1 → O=C(O)[C@H]1OC=C[C@@H]1F: 54
F.O=C(O)Cc1ccco1 → O=C(O)C[C@H]1OC=C[C@@H]1F: 50
F.Nc1ccco1 → N[C@H]1OC=C[C@@H]1F: 53
CC(=O)Nc1ccco1.F → CC(=O)N[C@H]1OC=C[C@@H]1F: 50
F.NCc1ccco1 → NC[C@H]1OC=C[C@@H]1F: 51